Retro-[4+2] cycloaddition: 12 computed examples (electronic energies, gas phase; products apart; closed-shell steps only)

barrier, reaction energy in kJ/mol
C=C(C)C1CN=C=C(F)O1 → C=CC(=C)C.N#CC(=O)F: 52 ± 3, -190 ± 3
COC1(N)C=C(C=O)OCO1 → C=O.CO/C(N)=C/C(=O)C=O: 103 ± 3, 67 ± 3
CC1(C=S)NCC(O)=C(O)S1 → C=C(O)C(O)=S.CC(=N)C=S: 104 ± 3, 39 ± 3
O=C1SC=C=C(S)S1 → O=C=S.S=CC#CS: 118 ± 2, -14 ± 2
CCC1=C=NC(=N)CC1C=O → C=C=N.CC/C(C#N)=C/C=O: 136 ± 3, -28 ± 3
OC1=CC2=NCC(Br)SN2C1 → C=NC1=NCC(O)=C1.S=CBr: 180 ± 3, 135 ± 3
CC1=CC[C@H]2C(=O)[C@H]2O1 → C=CC(C)=O.O=C1C=C1: 197 ± 2, 107 ± 2
CC1=C=C(Cl)C(C)CC1 → C=C(C)C#CCl.C=CC: 229 ± 3, 114 ± 3
C#CC1=C(C)NCCC1O → C#C/C(=C\O)C(C)=N.C=C: 246 ± 3, 155 ± 3
CSC1CC(Br)=CC(=O)O1 → C=C(Br)C=C=O.CSC=O: 256 ± 3, 158 ± 3
CC1=C(C(=O)F)NCCC1 → C=C.C=C(C)C(=N)C(=O)F: 259 ± 3, 179 ± 3
CC1=C(CS)CCC(C)(F)C1 → C=C(C)C(=C)CS.C=C(C)F: 320 ± 3, 199 ± 3